Calculated reactions (gas phase, no zero-point energy; closed-shell steps only; from a machine-learned potential)

reaction, barrier (eV)
C=C[C@@H]1C[C@@H]1C1CC1>>C/C=C\CC=C1CC1  1.83 ± 0.02
C=C[C@@H]1C[C@@H]1C1CC1>>C/C=C/CC=C1CC1  2.45 ± 0.01
C=C[C@@H]1C[C@@H]1C1CC1>>C=CC(=C)CC1CC1  3.08 ± 0.09
C=C[C@@H]1C[C@@H]1C1CC1>>C=CC[C@H]1C[C@H]1C=C  3.09 ± 0.09
FC(F)(F)O[C@@H]1C[C@H]1/C=C\C1CCC1>>C=C(C/C=C\C1CCC1)OC(F)(F)F  2.89 ± 0.10
O=C(O)/C=C/[C@@H]1C[C@H]1[C@@H]1CO1>>O=C(O)/C=C/C/C=C/C1CO1  2.57 ± 0.09
O=C(O)/C=C/[C@@H]1C[C@H]1[C@@H]1CO1>>O=CC[C@@H]1C[C@H]1/C=C/C(=O)O  2.60 ± 0.09
O=C(O)/C=C/[C@@H]1C[C@H]1[C@@H]1CO1>>CC(=O)[C@@H]1C[C@H]1/C=C/C(=O)O  2.77 ± 0.09
O=C(O)/C=C/[C@@H]1C[C@H]1[C@@H]1CO1>>C=C[C@@H]1C[C@H]1[C@@H]1CO1.O=C=O  3.06 ± 0.02
O=C(O)/C=C/[C@@H]1C[C@H]1[C@@H]1CO1>>O=C(O)/C=C/C1C/C1=C\CO  3.14 ± 0.02